Calculated reaction energies (electronic energies, gas phase; reactants and products apart; closed-shell steps only; machine-learned potential, ±0.6 kcal/mol)

C(/C1CCC1)=[CH:1]\[CH2:2][Br:3] → C(C1CCC1)=[C:1]=[CH2:2].[BrH:3] (loss of hydrogen bromide): broken C1-H4, C2-Br3; formed Br3-H4; energy change +32 kcal/mol

C(=C\[CH:3]1CC[CH2:4]1)/[CH2:1][Br:2] → C(/C=[CH:3]/CC[CH2:4][Br:2])=[CH2:1] (rearrangement): broken C1-Br2, C3-C4; formed Br2-C4; energy change -7 kcal/mol

BrC/C=C/[CH:1]1C[CH2:2][CH2:3]1 → BrC/C=C/[C:1](C[CH3:2])=[CH2:3] (rearrangement): broken C1-H4, C2-C3; formed C2-H4; energy change -9 kcal/mol

BrOO[C:1]12[CH2:2][N:3]1[O:4]2 → BrOO[C:1]([N:3]=[CH2:2])=[O:4] (rearrangement): broken C1-C2, N3-O4; energy change -85 kcal/mol

C([CH3:1])#[C:2]C1=NOS1.FC1CO[C:4]1=[CH2:3] → F[C@@H]1CO[C@H:4]1[CH2:3][C:2](=C=[CH2:1])C1=NOS1 (addition): broken C1-H5; formed C2-C3, H5-C4; energy change -25 kcal/mol

C[C:1]#[C:2]C1=NOS1.F[CH:4]1COC1=[CH2:3] → C/[CH:1]=[C:2](\C1=NOS1)[CH2:3]C1=[C:4](F)CO1 (addition): broken C4-H5; formed C1-H5, C2-C3; energy change -29 kcal/mol